Calculated reaction path (electronic energies, gas phase; ±0.5 kcal/mol)

CC/C=C(/C)C#N → C/C=C/C(C)=C=N ([1,5] hydrogen shift)

Reactant (Å):
C -1.9 0.8 -1.2
C -1.0 1.1 -0.0
C 0.3 0.4 -0.2
C 0.8 -0.5 0.6
C 2.2 -1.2 0.4
C 0.1 -1.0 1.7
N -0.5 -1.4 2.7
H -1.4 1.2 -2.2
H -2.8 1.4 -1.1
H -2.1 -0.2 -1.3
H -0.8 2.2 0.1
H -1.5 0.8 0.9
H 0.9 0.7 -1.0
H 2.0 -2.3 0.2
H 2.8 -1.1 1.3
H 2.7 -0.8 -0.5

Transition state (Å), 64.2 kcal/mol above it:
C -1.8 1.4 -1.1
C -0.9 0.9 0.0
C 0.3 0.2 -0.3
C 1.0 -0.7 0.6
C 2.1 -1.5 0.1
C 0.3 -0.8 1.8
N -0.8 -0.5 2.2
H -1.4 2.4 -1.4
H -2.8 1.6 -0.7
H -1.8 0.8 -1.9
H -0.9 1.4 1.0
H -1.4 -0.3 1.2
H 0.6 0.2 -1.3
H 2.0 -2.6 0.4
H 3.1 -1.2 0.7
H 2.3 -1.4 -0.9

Product (Å), at 27.8 kcal/mol:
C -1.0 2.3 -1.3
C -0.6 1.2 -0.3
C 0.1 0.1 -0.5
C 0.4 -0.9 0.5
C 1.7 -1.7 0.2
C -0.3 -1.1 1.5
N -1.0 -1.2 2.6
H -0.6 3.2 -1.0
H -2.1 2.4 -1.4
H -0.6 2.0 -2.3
H -1.0 1.4 0.7
H -1.7 -1.9 2.5
H 0.5 -0.0 -1.5
H 1.8 -2.5 1.0
H 2.6 -1.1 0.2
H 1.6 -2.2 -0.7

Changing bonds at start, saddle and product (Å; atoms numbered as listed): C2–H12 1.09, 1.73, 4.33; N7–H12 2.94, 1.17, 1.02